Substituent effects on [R]c1ccc[nH]1 with ozone (addition), computed (gas phase, no zero-point energy; relative to separate molecules; lowest routes found; from a machine-learned potential)

R = methoxymethyl: COCc1ccc[nH]1.O=[O+][O-] → COCC1=NC(OOO)C=C1

barrier, reaction energy (kJ/mol)
chloro: 21 ± 9, -145 ± 3
isopropyl: 8 ± 9, -147 ± 3
methoxymethyl: 27 ± 9, -132 ± 3
fluoro: 16 ± 9, -169 ± 3
cyclobutyl: 10 ± 9, -144 ± 4